Easiest reactions found, calculated (electronic energies, gas phase; products apart; closed-shell steps only)

From CC1=NCC(O)(F)S1
* CC1=NCC(=O)S1.F, barrier 35.7 ± 0.6 kcal/mol, reaction energy -1.7 ± 0.6 kcal/mol  (loss of hydrogen fluoride)
* CC(=S)NCC(=O)F, barrier 43.3 ± 0.6 kcal/mol, reaction energy -9.1 ± 0.6 kcal/mol
* C/C(S)=N/CC(=O)F, barrier 43.5 ± 0.6 kcal/mol, reaction energy 2.5 ± 0.6 kcal/mol
* Cc1ncc(O)s1.F, barrier 51.6 ± 0.6 kcal/mol, reaction energy 6.8 ± 0.6 kcal/mol  (loss of hydrogen fluoride)
* C=C1NCC(O)(F)S1, barrier 72.0 ± 0.6 kcal/mol, reaction energy 13.1 ± 0.6 kcal/mol  ([1,3] hydrogen shift)
* CC(=S)/N=C\C(O)F, barrier 80.1 ± 0.8 kcal/mol, reaction energy 22.1 ± 0.6 kcal/mol

* * *

From C1PCC2CC1=N[SiH2]2
* C1[C@@H]2C[C@@]3(CP13)N[SiH2]2, barrier 37.1 ± 0.6 kcal/mol, reaction energy 13.2 ± 0.6 kcal/mol
* C=C1CC(CP)[SiH]=N1, barrier 76.4 ± 0.7 kcal/mol, reaction energy 27.9 ± 0.6 kcal/mol
* C1=C2CPCC1[SiH2]N2, barrier 79.9 ± 0.6 kcal/mol, reaction energy 16.6 ± 0.6 kcal/mol  ([1,3] hydrogen shift)

* * *

From C[C@@H]1SCO[C@H]1N
* CC(C=N)SCO, barrier 56.3 ± 0.5 kcal/mol, reaction energy 11.4 ± 0.5 kcal/mol
* C[C-]1SCOC1[NH3+], barrier 69.2 ± 0.5 kcal/mol, reaction energy 60.6 ± 0.5 kcal/mol  ([1,3] hydrogen shift)
* C=CC(N)OCS, barrier 72.8 ± 0.5 kcal/mol, reaction energy 22.5 ± 0.5 kcal/mol
* C/C=C(\N)OCS, barrier 80.0 ± 2.1 kcal/mol, reaction energy 16.6 ± 0.5 kcal/mol
* C=S.C[C@@H]1O[C@H]1N, barrier 86.7 ± 0.5 kcal/mol, reaction energy 47.5 ± 0.5 kcal/mol
* NC1CCSCO1, barrier 95.3 ± 0.5 kcal/mol, reaction energy -0.4 ± 0.5 kcal/mol
* CCSCOC=N, barrier 96.0 ± 0.5 kcal/mol, reaction energy 10.4 ± 0.5 kcal/mol